[1,5] hydrogen shift, calculated (gas phase, no zero-point energy; closed-shell steps only; ±2 kJ/mol)

(barrier, reaction energy; kJ/mol)
- CC1=NCNC=C1F → CC1=C(F)C=NCN1: 210, 0
- C=C(CS)/C(C)=C\S → C/C(C=S)=C(\C)CS: 179, -22
- CC1=C=NN=CN1 → Cc1cnncn1: 312, -236
- CNC1=C(N)CC(C)=C1C → CNC1=C(C)C(C)=CC1N: 157, 12
- O=NC12CC1=CC=C2Br → O=N[C@]12C=C1C=C[C@@H]2Br: 240, 52